[1,3] hydrogen shift, calculated (gas phase, no zero-point energy; closed-shell steps only; ±0.6 kcal/mol)

barrier in kcal/mol
- ON1CO[C@H](Cl)S[C@@H]1S → O[NH+]1COC(Cl)SC1[S-]: 32
- CON(CSC)C(C)S → CO[NH+](CSC)C(C)[S-]: 33
- C[C@H]1C[C@]1(F)CC(=N)O → C[C@H]1C[C@]1(F)CC(N)=O: 35
- CC(/C=N/N)B1CN(O)C1 → C/C(=C/NN)B1CN(O)C1: 44
- [BH3-][O+]1CC1S(C)=O → [BH3-][O+]1CC1[S+]([CH2-])O: 52
- C=C(O)C1(Cl)SCN1C → CC(=O)C1(Cl)SCN1C: 62
- N/C(S)=C(/O)CO → N=C(S)C(O)CO: 62
- CCSC(F)SC#CC(C)=O → C=C(O)C#CSC(F)SCC: 69
- CCCCC(C)(C)C(Cl)C=O → CCCCC(C)(C)/C(Cl)=C\O: 73
- OC1CN=C(CF)O1 → OC1CN/C(=C/F)O1: 76
- CO/C(C)=C/C(=O)F → COC(C)=C=C(O)F: 77
- C=C1NCCC1N → [CH-]=C1[NH2+]CCC1N: 80
- C=C(C)C(CC)C(=O)CC → CCC(=O)C(CC)=C(C)C: 82
- CC(N)(CC(=O)Cl)OCN → CC(N)(/C=C(\O)Cl)OCN: 84
- COC(CF)/C(=N\N)C(C)C → CO[C@H](CF)[C@@H](N=N)C(C)C: 96